Reactions found by calculation (gas phase, electronic energies; relative to separate molecules; products apart, ions in contact; closed-shell steps only; machine-learned potential)

C[C:1]1=C[NH:2]OC1.O1[C@H]2S[C@@]12[C:4]#[N:3]>>C[C@:1]1(/[N:3]=[CH:4]/[C@]23O[C@H]2S3)C=[N:2]OC1
broken N2–H5; formed C1–N3, H5–C4
ΔE = -24.3 ± 0.8 kcal/mol, activation energy 29.1 ± 0.8 kcal/mol

C[C:1]1=C[NH:2]OC1.O1[C@H]2S[C@@]12[C:4]#[N:3]>>C[C@@:1]1(/[N:3]=[CH:4]/[C@]23O[C@H]2S3)C=[N:2]OC1
broken N2–H5; formed C1–N3, H5–C4
ΔE = -20.9 ± 0.8 kcal/mol, activation energy 33.8 ± 0.8 kcal/mol


C=C(C=[S:1])C=[C:2]=S>>C=C1C=[S+:1][C:2]([S-])=C1
formed S1–C2
ΔE = -1.8 ± 2.1 kcal/mol, activation energy 4.1 ± 0.5 kcal/mol

S=CC(C=[C:2]=S)=[CH2:1]>>S=CC1=C[C:2](=S)[CH2:1]1
formed C1–C2
ΔE = 2.1 ± 0.5 kcal/mol, activation energy 32.8 ± 0.5 kcal/mol

C=C(C=S)[CH:1]=C=[S:2]>>C=C(C=S)[C:1]#C[SH:2]
broken C1–H3; formed S2–H3
ΔE = 15.3 ± 0.5 kcal/mol, activation energy 60.5 ± 0.5 kcal/mol


O=[C:1]1[CH2:2]C=N[C:3](=O)[CH2:4]1>>O=[C:1]=[CH2:4].O=[C:3]=NC=[CH2:2]
broken C1–C2, C3–C4
ΔE = 30.6 ± 0.6 kcal/mol, activation energy 55.8 ± 0.6 kcal/mol

O=[C:3]1N=[CH:2]CC(=[O:1])[CH2:4]1>>O=[C:3]=N[CH:2]1CC(=[CH2:4])[O:1]1
broken C3–C4; formed O1–C2
ΔE = 21.2 ± 0.6 kcal/mol, activation energy 60.4 ± 0.6 kcal/mol

O=C1CC(=[O:1])[CH2:2]C=N1>>O=C1CC([OH:1])=[CH:2]C=N1
broken C2–H3; formed O1–H3
ΔE = 2.5 ± 0.6 kcal/mol, activation energy 61.7 ± 0.6 kcal/mol

O=C1N=CCC(=[O:1])[CH2:2]1>>O=C1N=CCC([OH:1])=[CH:2]1
broken C2–H3; formed O1–H3
ΔE = 1.5 ± 0.6 kcal/mol, activation energy 64.3 ± 0.6 kcal/mol

O=C1CC(=[O:2])N=C[CH2:1]1>>O=C1CC([OH:2])=NC=[CH:1]1
broken C1–H3; formed O2–H3
ΔE = -5.0 ± 0.6 kcal/mol, activation energy 66.6 ± 0.6 kcal/mol


C/[N:1]=[C:2]1\[C@H](O)CC[C@@H]1[OH:3]>>C[NH:1][C@@:2]12[C@H](O)CC[C@@H]1[O:3]2
broken O3–H4; formed N1–H4, C2–O3
ΔE = 11.6 ± 0.6 kcal/mol, activation energy 39.8 ± 0.6 kcal/mol

O[C@H]1CC[C@@H:2]([OH:3])/C1=N\[CH3:1]>>OC1CC[CH:2]=C1N=[CH2:1].[OH2:3]
broken C1–H4, C2–O3; formed O3–H4
ΔE = 12.7 ± 0.6 kcal/mol, activation energy 66.8 ± 0.7 kcal/mol

C/[N:1]=C1\[C@H](O)CC[C@@H:2]1O>>C[NH:1]C1=[C:2](O)CCC1O
broken C2–H3; formed N1–H3
ΔE = 0.6 ± 0.6 kcal/mol, activation energy 79.6 ± 0.6 kcal/mol

C/N=C1/[C@H](O)C[CH2:1][C@@H:2]1[OH:3]>>C/N=C(/C(O)C[CH3:1])[CH:2]=[O:3]
broken C1–C2, O3–H4; formed C1–H4
ΔE = 8.7 ± 0.6 kcal/mol, activation energy 86.4 ± 0.6 kcal/mol

C/N=[C:1]1/[C@@H](O)CC[C@H:2]1[OH:3]>>C/N=[CH:1]/C(O)CC[CH:2]=[O:3]
broken C1–C2, O3–H4; formed C1–H4
ΔE = 3.8 ± 0.6 kcal/mol, activation energy 87.6 ± 0.6 kcal/mol

C/N=C1\[C@@H](O)C[CH2:3][C@H:1]1[OH:2]>>C/N=C(\C(O)C[CH3:3])[CH:1]=[O:2]
broken C1–C3, O2–H4; formed C3–H4
ΔE = 6.4 ± 0.6 kcal/mol, activation energy 89.2 ± 0.6 kcal/mol


C[CH:4](Br)[CH2:3][N:2](N)C=[CH2:1]>>C[C:4](Br)=[CH2:3].N/[N:2]=C\[CH3:1]
broken N2–C3, C4–H5; formed C1–H5
ΔE = 12.3 ± 0.6 kcal/mol, activation energy 59.4 ± 0.6 kcal/mol

C=CN(N)C[CH:1]([CH3:2])[Br:3]>>C=CN(N)C[CH:1]=[CH2:2].[BrH:3]
broken C1–Br3, C2–H4; formed Br3–H4
ΔE = 24.5 ± 0.6 kcal/mol, activation energy 59.8 ± 0.6 kcal/mol

NN(C=[CH2:1])C[CH:2]([CH3:3])[Br:4]>>N/[N+](=C\[CH3:1])C[CH:2]=[CH2:3].[Br-:4]
broken C2–Br4, C3–H5; formed C1–H5
ΔE = 15.2 ± 0.7 kcal/mol, activation energy 81.0 ± 0.6 kcal/mol


CO/C(=C1/[CH2:2][CH:3]1C)[PH2:1]>>COC(/C([CH3:2])=[CH:3]\C)=[PH:1]
broken P1–H4, C2–C3; formed C2–H4
ΔE = -22.9 ± 0.6 kcal/mol, activation energy 46.4 ± 2.1 kcal/mol

CC1C/C1=[C:2](/[O:1]C)[PH2:3]>>CC1CC1=[C:2]=[PH:3].C[OH:1]
broken O1–C2, P3–H4; formed O1–H4
ΔE = 22.4 ± 0.6 kcal/mol, activation energy 56.0 ± 0.6 kcal/mol

CC1C/[C:3]1=C(\P)[O:2][CH3:1]>>C[C@H]1C[C@@:3]1(C(P)=[O:2])[CH3:1]
broken C1–O2; formed C1–C3
ΔE = -33.8 ± 0.6 kcal/mol, activation energy 67.2 ± 0.6 kcal/mol


CB/C(=C/[S:1][CH3:2])[CH2:3]C>>CB/C(C=[S:1])=[CH:3]/C.[CH4:2]
broken S1–C2, C3–H4; formed C2–H4
ΔE = 20.7 ± 0.6 kcal/mol, activation energy 71.9 ± 0.6 kcal/mol


F[C:2]1(C(C=S)=[CH2:1])C[CH2:3]1>>F[C:2]1=C(C=S)[CH2:1][CH2:3]C1
broken C2–C3; formed C1–C3
ΔE = -28.9 ± 0.6 kcal/mol, activation energy 52.2 ± 2.1 kcal/mol

FC1([C:2](=[CH2:1])[CH:3]=[S:4])CC1>>FC1([C@@:2]23[CH2:1][C@@H:3]2[S:4]3)CC1
formed C1–C3, C2–S4
ΔE = 23.4 ± 0.6 kcal/mol, activation energy 55.1 ± 0.6 kcal/mol

C=C(C=S)[C:1]1(F)[CH2:2][CH2:3]1>>C=C(C=S)/[C:1](F)=[CH:3]\[CH3:2]
broken C1–C2, C3–H4; formed C2–H4
ΔE = -7.4 ± 0.6 kcal/mol, activation energy 65.4 ± 2.1 kcal/mol

F[C:2]1(C(C=S)=[CH2:1])[CH2:3][CH2:4]1>>F/[C:2](=C(\C=S)[CH3:1])[CH:4]=[CH2:3]
broken C2–C3, C4–H5; formed C1–H5
ΔE = -15.2 ± 0.6 kcal/mol, activation energy 66.6 ± 2.1 kcal/mol

C=C(C=S)[C:1]1([F:2])C[CH2:3]1>>C=C(C=S)[C:1]1=[CH:3]C1.[FH:2]
broken C1–F2, C3–H4; formed F2–H4
ΔE = 32.6 ± 0.6 kcal/mol, activation energy 76.2 ± 0.6 kcal/mol


CC[C@](C)(Br)[C@:1](CCO)([NH2:2])[OH:3]>>CCC(C)(Br)[C:1](CCO)=[O:3].[NH3:2]
broken C1–N2, O3–H4; formed N2–H4
ΔE = 4.0 ± 0.8 kcal/mol, activation energy 35.3 ± 0.8 kcal/mol

CC[C@:1]([C@](N)(O)CCO)([CH3:2])[Br:3]>>CC[C:1](C(N)(O)CCO)=[CH2:2].[BrH:3]
broken C1–Br3, C2–H4; formed Br3–H4
ΔE = 20.8 ± 0.8 kcal/mol, activation energy 48.9 ± 0.8 kcal/mol

CC[C@](C)(Br)[C@:1](CCO)([NH2:2])[OH:3]>>CCC(C)(Br)[C:1](CCO)=[NH:2].[OH2:3]
broken C1–O3, N2–H4; formed O3–H4
ΔE = 10.8 ± 0.8 kcal/mol, activation energy 56.2 ± 0.8 kcal/mol

CC[C@](C)(Br)[C@:1](N)([OH:2])[CH2:3]CO>>CCC(C)(Br)/[C:1](N)=[CH:3]\CO.[OH2:2]
broken C1–O2, C3–H4; formed O2–H4
ΔE = 18.9 ± 0.8 kcal/mol, activation energy 60.9 ± 0.8 kcal/mol

C[C@@:3]([C@](N)(O)CCO)([CH2:2][CH3:1])[Br:4]>>C[C:3](C(N)(O)CCO)([CH3:1])[CH2:2][Br:4]
broken C1–C2, C3–Br4; formed C1–C3, C2–Br4
ΔE = 0.2 ± 0.8 kcal/mol, activation energy 66.9 ± 0.8 kcal/mol

CC[C@](C)(Br)[C@](N)(O)[CH2:1][CH2:2][OH:3]>>CC[C@](C)(Br)[C@](N)(O)[CH3:1].[CH2:2]=[O:3]
broken C1–C2, O3–H4; formed C1–H4
ΔE = 15.2 ± 0.8 kcal/mol, activation energy 97.0 ± 0.8 kcal/mol


CCO[C@@H]1O[C@@H:1]2CN1C[O:2]2>>CCOC1O[C:1]CN1C[OH:2]
broken C1–O2, C1–H3; formed O2–H3
ΔE = 46.0 ± 0.7 kcal/mol, activation energy 73.9 ± 0.7 kcal/mol


C[O:1][CH2:2][CH:3]1C(=O)SSC1=O>>C[OH:1].O=C1SSC(=O)[C:3]1=[CH2:2]
broken O1–C2, C3–H4; formed O1–H4
ΔE = 14.0 ± 0.7 kcal/mol, activation energy 41.9 ± 0.7 kcal/mol

COC[CH:1]1C(=O)S[S:3][C:2]1=O>>COC[C:1](C(=O)S[SH:3])=[C:2]=O
broken C1–H4, C2–S3; formed S3–H4
ΔE = 21.7 ± 0.7 kcal/mol, activation energy 56.6 ± 0.7 kcal/mol

COC[CH:1]1C(=O)SSC1=[O:2]>>COC[c:1]1c([OH:2])ssc1=O
broken C1–H3; formed O2–H3
ΔE = -0.7 ± 0.7 kcal/mol, activation energy 68.2 ± 0.8 kcal/mol

O=C1SSC(=[O:5])[CH:4]1[CH2:3][O:2][CH3:1]>>O=c1ssc([O:5][CH3:1])[cH:4]1.[O:2]=[CH2:3]
broken C1–O2, C3–C4; formed C1–O5
ΔE = 24.6 ± 0.7 kcal/mol, activation energy 89.5 ± 0.7 kcal/mol


CN=[C:1]=[C:2](N)C(F)C[SH:3]>>C/N=[CH:1]/[C@:2]1(N)[C@H](F)C[S:3]1
broken S3–H4; formed C1–H4, C2–S3
ΔE = -16.8 ± 0.6 kcal/mol, activation energy 22.2 ± 0.6 kcal/mol

C[N:1]=C=[C:2](N)C(F)C[SH:3]>>C[NH:1][C][C@:2]1(N)[C@H](F)C[S:3]1
broken S3–H4; formed N1–H4, C2–S3
ΔE = 15.9 ± 0.6 kcal/mol, activation energy 24.9 ± 0.6 kcal/mol